Isomers, calculated energies in kJ/mol (gas phase, electronic energies; best shapes found; from a machine-learned potential, ±2 kJ/mol)

CO/C(C[N+](=O)[O-])=N\CBr < CO/C(CON=O)=N\CBr < COC(/C=[N+](/[O-])O)=N\CBr < CO[N+](=O)C/C([O-])=N/CBr
0, 6, 42, 138

C#C/C(C)=N\NCC < CCC=C=C(C)N=N < C=C=C(C)/N=N/CC
0, 6, 10

CCCC1COC(=O)C1 < C=CC(CC)OC(C)=O < CC/C=C/COC(C)=O < CCC1=CCOC1(C)O < C=C(O)OC/C=C/CC
0, 58, 62, 80, 171

CC[Si@H]1CC[C@@H](S)O1 < C[C@H]1O[C@H](S)CC[SiH2]1 < C=C[SiH2]CCC(O)S < CC(O)[SiH2]C/C=C\S < CC(O)[SiH2]C/C=C/S < CC(O)[SiH2]CCC=S < C[C@H]1[OH+][C@H](S)CC[SiH-]1
0, 170, 200, 211, 214, 216, 472

CC1C(=O)OC(Cl)=C1N < Cc1c(O)oc(Cl)c1N < CC(=C=O)C(N)C(=O)Cl < CCC(=O)OC(Cl)=C=N < NC1=C(Cl)O[C@]2(O)C[C@H]12
0, 47, 57, 134, 144

C/N=C(/CS)OC < CN/C(=C/S)OC < C/[NH+]=C(/C[S-])OC
0, 33, 43